Isomers, calculated energies in kJ/mol (gas phase, electronic energies; best shapes found; ±2 kJ/mol)

isomer,energy
O[SiH2]C1=CCCCO1,0
O=CCC/C=C\[SiH2]O,20
C=CCCC(=O)[SiH2]O,36
O=C([SiH2]O)C1CCC1,49
C=CC/C=C(\O)[SiH2]O,56
C1CCC2(OC1)O[SiH2]2,121

isomer,energy
C[C@@H]1[C@@H](C)NO[C@@H]1N,0
C[C@@H](C=N)[C@@H](C)NO,42
C=C[C@@H](C)[C@@H](N)ON,66